Partners for C#CO: lowest computed barriers found (electronic energies, gas phase; reactants and products apart; machine-learned potential)

- trimethylamine → C=C=O.CN(C)C (barrier -25 ± 2 kJ/mol, reaction energy -141 ± 2 kJ/mol)
- nitrone → CN(O)CC=C=O (barrier -15 ± 2 kJ/mol, reaction energy -222 ± 2 kJ/mol)
- hydroxyborane → OB/C=C/O (barrier 52 ± 2 kJ/mol, reaction energy -273 ± 1 kJ/mol)
- formic acid → O=C=CC(O)O (barrier 54 ± 1 kJ/mol, reaction energy -131 ± 1 kJ/mol)
- 1-methoxybutadiene → CO/C=C/C(C)C=C=O (barrier 65 ± 2 kJ/mol, reaction energy -221 ± 2 kJ/mol)
- isoprene → C=C(C)C(C)C=C=O (barrier 68 ± 1 kJ/mol, reaction energy -223 ± 1 kJ/mol)
- methylamine → [CH-]=C(O)[NH2+]C (barrier 101 ± 1 kJ/mol, reaction energy 67 ± 1 kJ/mol)
- methylenetrimethylphosphorane → C.C#COP(=C)(C)C (barrier 168 ± 2 kJ/mol, reaction energy -91 ± 2 kJ/mol)
- water → C=C(O)O (barrier 194 ± 1 kJ/mol, reaction energy -184 ± 1 kJ/mol)